Isomers by computed energy, kcal/mol (electronic energies, gas phase; best shapes found; from a machine-learned potential)

isomer,energy
CC(OC=O)/C(O)=C/N,0.0
CC(OC=O)/C(O)=C\N,5.6 ± 0.6
C[C@@H]1OCO[C@H](N)C1=O,8.6 ± 0.6
CC1OCOC(N)=C1O,12.7 ± 0.7
CC(OCN)C(=O)C=O,17.9 ± 0.6
C=CC(=O)C(N)OCO,18.3 ± 0.6

isomer,energy
OCC1=NCCC1,0.0
O=CC1CCCN1,3.4 ± 0.5
C=C(C=O)NCC,8.0 ± 0.5
O/C=C1\CCCN1,11.0 ± 0.5
C=CCC(=N)CO,15.1 ± 0.5
C=N/C(=C/O)CC,21.1 ± 0.5
OCC1=[NH+][CH-]CC1,41.5 ± 0.5

isomer,energy
CC[C@@H](C)C1=CC(=O)N[C@@H]1N,0.0
CC[C@@H](C)C1=CC(=O)N[C@H]1N,0.3 ± 0.8
CCC(C)C(=C=C=O)C(N)N,50.2 ± 0.8
CC[C@@H](C)C1=C=C([O-])N[C@@H]1[NH3+],82.7 ± 0.8

isomer,energy
C=C(O)C[SiH](C)N,0.0
C[SiH2]C(N)C(C)=O,20.2 ± 0.5
C=C(O)C(N)[SiH2]C,33.4 ± 0.5
C[SiH2][C@@H]1N[C@]1(C)O,41.0 ± 0.5

isomer,energy
C=CC(=C)C(Br)=C=O,0.0
O=C/C(Br)=C1\C=CC1,2.6 ± 0.6
O=C=C(Br)C1=CCC1,6.8 ± 0.6
O=C1C(Br)=C2CCC12,23.2 ± 0.6

isomer,energy
C=C(C=O)CC=O,0.0
O=CC1=CCOC1,3.4 ± 0.3
O/C=C1/C=COC1,7.2 ± 0.3